Calculated reactions (gas phase, no zero-point energy; closed-shell steps only; machine-learned potential)

CC1(C(=O)CCl)CC1

| product | barrier (eV) | kind |
|---|---|---|
| CC1=C(CCl)OCC1 | 2.36 ± 0.03 | [1,3] shift of a group |
| CC1(/C(O)=C\Cl)CC1 | 2.79 ± 0.02 | [1,3] hydrogen shift |
| C=C(C)CC(=O)CCl | 2.98 ± 0.09 |  |
| CC(=C=O)CCCCl | 3.63 ± 0.02 |  |
| CC1CC1.O=C=CCl | 3.75 ± 0.02 |  |

C=C=C(C=S)/C(C)=N\C

| product | barrier (eV) | kind |
|---|---|---|
| C=C/C(C=S)=C(/C)N=C | 1.09 ± 0.03 | [1,5] hydrogen shift |

C=C(C=N)C(=C)CC

| product | barrier (eV) | kind |
|---|---|---|
| C#N.C=C=C(C)CC | 2.15 ± 0.02 | loss of hydrogen cyanide |
| C=C1C=NCC1CC | 3.74 ± 0.03 |  |

CBC(C)N=C=S

| product | barrier (eV) | kind |
|---|---|---|
| C=CBC.N#CS | 1.41 ± 0.02 |  |
| BC.C=CN=C=S | 1.45 ± 0.02 |  |
| CB1C(C)N1C=S | 1.58 ± 0.02 |  |
| CB(C)CN=C=S | 1.67 ± 0.02 |  |
| CB=CC.N#CS | 2.39 ± 0.02 |  |

CC(C)(Cl)C(=S)Cl

| product | barrier (eV) | kind |
|---|---|---|
| CC1(C)SC1(Cl)Cl | 2.05 ± 0.02 |  |
| CC(C)=C(Cl)SCl | 2.17 ± 0.09 | [1,3] shift of a group |
| CC(C)(Cl)[C]SCl | 2.20 ± 0.02 | [1,2] shift of a group |
| C=C(C)C(=S)Cl.Cl | 2.36 ± 0.02 | loss of hydrogen chloride |
| C[C@]1(Cl)S[C@@]1(C)Cl | 2.71 ± 0.02 |  |
| CC(CCl)C(=S)Cl | 3.25 ± 0.02 |  |
| CC(=S)C(C)(Cl)Cl | 3.90 ± 0.02 |  |

CC/[N+](=C\CN)[BH-]1CC1=S

| product | barrier (eV) | kind |
|---|---|---|
| CC(=S)C[BH-]1C/[N+]1=C\CN | 4.20 ± 0.09 |  |

COC(C)(O)C(=O)CO

| product | barrier (eV) | kind |
|---|---|---|
| CC(=O)C(=O)CO.CO | 2.01 ± 0.02 | loss of methanol |
| CO[C@@]1(C)O[C@]1(O)CO | 2.25 ± 0.02 |  |
| C/C(O)=C(/O)CO.C=O | 2.58 ± 0.02 | loss of formaldehyde |
| CO[C@@](C)(O)[C@]1(O)CO1 | 2.64 ± 0.02 |  |
| C=C(O)C(=O)CO.CO | 2.73 ± 0.02 | loss of methanol |
| C/C(O)=C(\O)CO.C=O | 2.74 ± 0.02 | loss of formaldehyde |
| COC(C)=O.O=CCO | 3.37 ± 0.02 |  |
| COC(C)(O)/C(O)=C\O | 3.39 ± 0.02 | [1,3] hydrogen shift |

C/C=C/[C@@](C)(O)C[C@H](F)PBr

| product | barrier (eV) | kind |
|---|---|---|
| C/C=C/C(C)(O)C/C=P/Br.F | 2.26 ± 0.03 | loss of hydrogen fluoride |
| C/C=C/C(C)=C/C(F)PBr.O | 2.90 ± 0.03 | loss of water |
| C=C(/C=C/C)CC(F)PBr.O | 3.09 ± 0.03 | loss of water |
| CC=C=C(C)CC(F)PBr.O | 3.30 ± 0.04 | loss of water |
| C=CC.CC(=O)CC(F)PBr | 3.71 ± 0.03 | loss of propene |
| C/C=C/C(C)=O.CC(F)PBr | 3.84 ± 0.03 |  |